Computed reactions and their energies (gas phase, no zero-point energy; products apart; machine-learned potential, ±3 kJ/mol)

Start: C/C=C(/CC)C(N)Cl
* C/C=C(\C=N)CC.Cl, ΔE +58 kJ/mol  (loss of hydrogen chloride)
* C=C/C(=C/N)CC.Cl, ΔE +61 kJ/mol  (loss of hydrogen chloride)
* C=C/C(=C/Cl)CC.N, ΔE +69 kJ/mol  (loss of ammonia)

Start: C=C(Cl)C(=C\C)/C(C)=N\C
* C=N[C@@]1(C)/C(=C/C)[C@]1(C)Cl, ΔE +75 kJ/mol

Start: CC1=C2OCC2(C)NN1F
* CC1=NN[C@@]2(C)CO[C@@]12F, ΔE -300 kJ/mol  ([1,3] shift of a group)
* CC1=C2OCC2(C)N=N1.F, ΔE -115 kJ/mol  (loss of hydrogen fluoride)
* C[C@@H]1N=N[C@@]2(C)CO[C@@]12F, ΔE -283 kJ/mol

Start: C=C1BC/C(=C\O)N(C)S1
* C=C1[BH-]2C/C(=C\O)N(C)[S+]21, ΔE +15 kJ/mol  (ring closure (ring of 3))
* C=N/C(=C/O)C[BH-]1[S+]=C1C, ΔE +11 kJ/mol
* BC(=C)SN(C)C(=C)C=O, ΔE +73 kJ/mol

Start: CC1=C(O)NOCC1
* C=C(C)C(=N)O.C=O, ΔE -72 kJ/mol  (retro-[4+2] cycloaddition)
* CC1=C([O-])[NH2+]OCC1, ΔE +85 kJ/mol  ([1,3] hydrogen shift)
* CC1CCONC1=O, ΔE -74 kJ/mol  ([1,3] hydrogen shift)

Start: CC1=CC[C@@](C)(Br)[C@@H]2CN12
* Br.CC1=CCC(C)=C2CN12, ΔE +144 kJ/mol  (loss of hydrogen bromide)
* C=C/C(C)=N/C/C=C(\C)Br, ΔE +31 kJ/mol
* C=CC(C)(Br)/C=C\C(C)=N, ΔE +21 kJ/mol

Start: N[C@@]1(O)O[C@H]1S
* NC(=O)O.[CH]S, ΔE +115 kJ/mol  (retro-[2+1] cycloaddition)

Start: C#CC(C)(N)SCC
* C=C=C(C)N.CC=S, ΔE +73 kJ/mol
* C#CC(C)=N.CCS, ΔE +61 kJ/mol
* C#C.CCSC(C)=N, ΔE +57 kJ/mol  (loss of acetylene)
* C#CC(=C)SCC.N, ΔE +56 kJ/mol  (loss of ammonia)

Start: C=C(C)N1CC=CCC1
* C=C/C=C\CN=C(C)C, ΔE +42 kJ/mol
* C=C1CC2CCCN1C2, ΔE -38 kJ/mol
* C/C1=N\C/C=C\CCC1, ΔE +27 kJ/mol  ([1,3] shift of a group)
* C=C/C=C\N(C)C(=C)C, ΔE +67 kJ/mol

Start: C#COC(C)P(Br)C(=O)S
* C/C=P\Br.C=C=O.O=C=S, ΔE -129 kJ/mol
* C=C=O.C=CP(Br)C(=O)S, ΔE -74 kJ/mol  (loss of ketene)
* C#COC(C)P(Br)C(O)=S, ΔE +18 kJ/mol  ([1,3] hydrogen shift)
* C#COC=C.O/C(S)=P/Br, ΔE +160 kJ/mol

Start: C=C(C)C(=O)CNCO
* C=C(C)C(=O)CN.C=O, ΔE +76 kJ/mol  (loss of formaldehyde)
* C=NCC(=O)C(=C)C.O, ΔE +56 kJ/mol  (loss of water)
* OCNCC(O)=C1CC1, ΔE +122 kJ/mol

Start: C[C@@H](Cl)C[C@@H](N)F
* CC(Cl)/C=C\N.F, ΔE +73 kJ/mol  (loss of hydrogen fluoride)
* CC(Cl)CC=N.F, ΔE +74 kJ/mol  (loss of hydrogen fluoride)
* C/C=C/C(N)F.Cl, ΔE +88 kJ/mol  (loss of hydrogen chloride)
* C/C=C\C(N)F.Cl, ΔE +97 kJ/mol  (loss of hydrogen chloride)
* C=CCC(N)F.Cl, ΔE +92 kJ/mol  (loss of hydrogen chloride)
* NC(F)CCCCl, ΔE +11 kJ/mol
* CC(Cl)/C=C\F.N, ΔE +113 kJ/mol  (loss of ammonia)
* C[C@@H](Cl)[C@@H](N)CF, ΔE +43 kJ/mol